Easiest reactions found, calculated (gas phase, electronic energies; relative to separate molecules; products apart, ions in contact; closed-shell steps only)

C[C@H]1NC[C@@]1(N)/C=C\F
  C=CNC/C(N)=C/CF   ΔE = -12 ± 1 kcal/mol, barrier 51 ± 1 kcal/mol
  C=C(N)/C=C\F.CC=N   ΔE = 3 ± 1 kcal/mol, barrier 66 ± 2 kcal/mol
  C[C@H]1NC[C@@]1([NH3+])/[C-]=C\F   ΔE = 65 ± 1 kcal/mol, barrier 68 ± 1 kcal/mol
  C=CC(N)(/C=C\F)CN   ΔE = -6 ± 1 kcal/mol, barrier 69 ± 1 kcal/mol
  CC1=C(/C=C\F)CN1.N   ΔE = 12 ± 1 kcal/mol, barrier 76 ± 1 kcal/mol
  C[C@H]1NC[C@]12N[C@H]2CF   ΔE = 10 ± 1 kcal/mol, barrier 84 ± 1 kcal/mol

CC1CNC(=O)C(F)=N1
  CC1CN=C(O)C(F)=N1   ΔE = 10 ± 1 kcal/mol, barrier 48 ± 1 kcal/mol
  CC1=NC(F)=C([O-])[NH2+]C1   ΔE = 45 ± 1 kcal/mol, barrier 70 ± 1 kcal/mol
  CC1C=[NH+]C([O-])=C(F)N1   ΔE = 50 ± 1 kcal/mol, barrier 72 ± 1 kcal/mol
  C=C(C)/N=C(/F)C(=N)O   ΔE = 25 ± 1 kcal/mol, barrier 90 ± 1 kcal/mol
  CC(C=N)/N=C(/F)C=O   ΔE = 35 ± 1 kcal/mol, barrier 90 ± 1 kcal/mol
  CC1=NC(F)=C(O)NC1   ΔE = 23 ± 1 kcal/mol, barrier 93 ± 1 kcal/mol
  CC(CN=C=O)/N=C/F   ΔE = 10 ± 1 kcal/mol, barrier 101 ± 1 kcal/mol
  C=NC(=O)C(F)/N=C/C   ΔE = 32 ± 1 kcal/mol, barrier 103 ± 1 kcal/mol
  C=NC(=O)/C(F)=N\CC   ΔE = 33 ± 1 kcal/mol, barrier 111 ± 1 kcal/mol

C#CN(CC)C(C)=O
  C=C.C=C=NC(C)=O   ΔE = 18 ± 1 kcal/mol, barrier 55 ± 1 kcal/mol
  CC(=O)N1[C]CCC1   ΔE = 0 ± 1 kcal/mol, barrier 58 ± 1 kcal/mol
  CCN1[C]CCC1=O   ΔE = -2 ± 1 kcal/mol, barrier 59 ± 1 kcal/mol
  C=C=NCC.C=C=O   ΔE = 26 ± 1 kcal/mol, barrier 59 ± 1 kcal/mol
  C#C/N=C(\C)O.C=C   ΔE = 30 ± 1 kcal/mol, barrier 60 ± 1 kcal/mol
  C#CN(CC)C(=C)O   ΔE = 25 ± 1 kcal/mol, barrier 70 ± 1 kcal/mol

N/C=C\OCBr.S=C1ONS1
  NC(COCBr)N1OC(=S)S1   ΔE = -24 ± 1 kcal/mol, barrier 31 ± 1 kcal/mol
  N=O.S=C([S-])[NH2+]/C=C\OCBr   ΔE = 19 ± 1 kcal/mol, barrier 34 ± 1 kcal/mol
  N=C[C@H](OCBr)[C@]1(S)ONS1   ΔE = -2 ± 1 kcal/mol, barrier 36 ± 1 kcal/mol
  N=C[C@H](OCBr)S[C@@H]1ONS1   ΔE = 2 ± 1 kcal/mol, barrier 42 ± 1 kcal/mol

Cn1cccc1O.NN[C@H]1C[C@@H]1N
  CN1C=CCC1=O.NN[C@H]1C[C@@H]1N   ΔE = -9 ± 1 kcal/mol, barrier 19 ± 1 kcal/mol

C[C@H]1CN[C@@]1(N)S
  CC1CNC1=[NH2+].[SH-]   ΔE = 11 ± 1 kcal/mol, barrier 25 ± 1 kcal/mol
  CC(CN)C(N)=S   ΔE = -24 ± 1 kcal/mol, barrier 28 ± 1 kcal/mol
  CC1CNC1=N.S   ΔE = 9 ± 1 kcal/mol, barrier 54 ± 1 kcal/mol
  CCCNC(N)=S   ΔE = -27 ± 1 kcal/mol, barrier 61 ± 1 kcal/mol
  CC1CN=C1S.N   ΔE = 13 ± 1 kcal/mol, barrier 63 ± 1 kcal/mol
  CC1=C(S)NC1.N   ΔE = 22 ± 1 kcal/mol, barrier 80 ± 1 kcal/mol

FC1(Cl)C=CC1.NC1=CCNN1
  NC1=[NH+]NC[C@H]1[C@H]1C=C(F)C1.[Cl-]   ΔE = -24 ± 1 kcal/mol, barrier 18 ± 1 kcal/mol
  NC1=NNC[C@H]1[C@@H]1C[C@@](F)(Cl)C1   ΔE = -47 ± 1 kcal/mol, barrier 21 ± 1 kcal/mol
  N=C1NNC[C@H]1[C@@H]1CC[C@@]1(F)Cl   ΔE = -39 ± 1 kcal/mol, barrier 24 ± 1 kcal/mol
  N=C1NNC[C@H]1[C@@H]1CC[C@]1(F)Cl   ΔE = -38 ± 1 kcal/mol, barrier 27 ± 1 kcal/mol

C[C@H]1CC[C@H](CN)C1(C)C
  C=C1CCC(C)C1(C)C.N   ΔE = 10 ± 1 kcal/mol, barrier 74 ± 1 kcal/mol

C[C@H]1O[C@]12N[C@H]2F
  C[C@@H]1N[C@@H](F)C1=O   ΔE = -36 ± 1 kcal/mol, barrier 41 ± 2 kcal/mol
  CC=O.FC1[C]N1   ΔE = 33 ± 1 kcal/mol, barrier 43 ± 1 kcal/mol
  C[C@H]1O[C@]1(F)C=N   ΔE = -27 ± 1 kcal/mol, barrier 47 ± 1 kcal/mol
  C=C[C@]1(O)N[C@H]1F   ΔE = -18 ± 1 kcal/mol, barrier 56 ± 1 kcal/mol
  C[C@H]1O[C@@]12C=N2.F   ΔE = 19 ± 1 kcal/mol, barrier 60 ± 1 kcal/mol

C/N=C(/OC)OCCF
  C=CF.CNC(=O)OC   ΔE = -8 ± 1 kcal/mol, barrier 54 ± 1 kcal/mol
  C=CO/C(=N\C)OC.F   ΔE = 11 ± 1 kcal/mol, barrier 67 ± 1 kcal/mol
  C=NC(=O)OC.CCF   ΔE = -1 ± 1 kcal/mol, barrier 69 ± 1 kcal/mol
  C=O.CN[C]OCCF   ΔE = 44 ± 1 kcal/mol, barrier 87 ± 1 kcal/mol
  C/N=C/OC.O=CCF   ΔE = 17 ± 1 kcal/mol, barrier 90 ± 1 kcal/mol

C=NC#CCl.FC1=CCC1S
  F[C@]12C(Cl)=C=NC[C@H]1C[C@H]2S   ΔE = -38 ± 1 kcal/mol, barrier 22 ± 1 kcal/mol
  F[C@]12CN=C=C(Cl)[C@H]1C[C@@H]2S   ΔE = -38 ± 1 kcal/mol, barrier 22 ± 1 kcal/mol
  F[C@]12CN=C=C(Cl)[C@H]1C[C@H]2S   ΔE = -41 ± 1 kcal/mol, barrier 23 ± 1 kcal/mol
  F[C@]12C(Cl)=C=NC[C@H]1C[C@@H]2S   ΔE = -37 ± 1 kcal/mol, barrier 24 ± 1 kcal/mol
  C=[NH+]/[C-]=C(/Cl)SC1CC=C1F   ΔE = -3 ± 1 kcal/mol, barrier 27 ± 1 kcal/mol
  CN(C#CCl)C1CC(S)=C1F   ΔE = -20 ± 1 kcal/mol, barrier 37 ± 1 kcal/mol

CCC(N)(ON)OC(C)C
  CC(C)O.CCC(=N)ON   ΔE = 11 ± 1 kcal/mol, barrier 49 ± 1 kcal/mol